Isomers, calculated energies in kcal/mol (electronic energies, gas phase; best shapes found; ±0.7 kcal/mol)

isomer,energy
C=C(C)CC(N)OC(N)=O,0.0
CC1=C[C@](N)(O)O[C@@H](N)C1,10.6
C/C(=C/C(=N)O)CC(N)O,16.4